Easiest reactions found, calculated (gas phase, electronic energies; reactants and products apart; from a machine-learned potential, ±0.9 kcal/mol)

{"reactant": "N.O=[N+]([O-])/C=C\\O", "reactions_kcal_mol": [{"product": "N.O=[N+](O)/C=C\\[O-]", "barrier": 6.0, "reaction_energy": 5.5}, {"product": "N[N+]([O-])(O)/C=C\\O", "barrier": 59.8, "reaction_energy": 29.0, "type": "addition"}]}

---

{"reactant": "CC(C)(C)/C=C/[N+](=O)[O-].FB(F)F", "reactions_kcal_mol": [{"product": "CC(C)(C)/C=C/F.O=NOB(F)F", "barrier": 54.6, "reaction_energy": 16.8}, {"product": "CC(C)(C)C=C=[N+](O)O[B-](F)(F)F", "barrier": 60.5, "reaction_energy": 17.5, "type": "addition"}]}

---

{"reactant": "FB(F)F.O=[N+]([O-])/C=C\\Br", "reactions_kcal_mol": [{"product": "F/C=C\\Br.O=NOB(F)F", "barrier": 51.9, "reaction_energy": 10.4}]}

---

{"reactant": "C[Si](C)(C)/C=C\\[N+](=O)[O-].FB(F)F", "reactions_kcal_mol": [{"product": "C[Si](C)(C)/C=C\\F.O=NOB(F)F", "barrier": 46.5, "reaction_energy": 13.7}, {"product": "C[Si](C)(C)/C=C(\\[N+](=O)O)[B-](F)(F)F", "barrier": 60.9, "reaction_energy": 20.0, "type": "addition"}]}